[1,3] hydrogen shift, calculated reaction energy (gas phase, electronic energies; closed-shell steps only; machine-learned potential)

(reaction energy; kcal/mol)
C=CNC(C)/C=C/NC → C=C[N-]C(C)C/C=[NH+]\C: 54.6 ± 2.1
CN[C@@]1(C)C[C@@H](CS)C[C@H]1S → C[NH2+][C@@]1(C)[CH-][C@@H](CS)C[C@H]1S: 65.1 ± 0.8
S/C=C\CBr → S=CCCBr: 0.6 ± 0.4
CC/N=C(\C)C1CCC1 → CCNC(C)=C1CCC1: 5.0 ± 0.6
CCCN(C)[SiH2]C → [CH2-][SiH2][NH+](C)CCC: 48.5 ± 0.5
C#CC(C)OC(=O)CC → C#CC(C)O/C(O)=C\C: 27.9 ± 0.4
C[C@@H](O)[C@@H](C)C=N → C/C(=C/N)C(C)O: 2.7 ± 0.5
C[BH2-]/[O+]=C(\C)OCC=O → CBOC(C)OCC=O: -26.4 ± 0.6
C=NC(O)(S)C1(N)CC1 → C=[NH+]C(O)([S-])C1(N)CC1: 13.5 ± 0.6
CC(=O)O/C=C/CBr → C=C(O)O/C=C/CBr: 26.2 ± 0.6
CC/C(=C/N)C(=N)C(N)=O → CC/C(=C/N)C(=N)C(=N)O: 12.7 ± 0.7
C=C1NCC(=O)N1S → C=C1NC=C(O)N1S: 23.8 ± 0.6
C=C1OC(OC)=CCC1=O → C=C1OC(OC)=CC=C1O: 1.0 ± 0.4
CCOC(C)(S)NN → CCOC(C)([S-])[NH2+]N: 16.6 ± 0.6
CNC1=CC(C)(CCl)C(S)=N1 → CNC1=CC(C)(CCl)C(=S)N1: -9.0 ± 0.8